Calculated reactions (gas phase, no zero-point energy; machine-learned potential, ±0.6 kcal/mol)

C=C(C)/C=C\NCC

| product | barrier (kcal/mol) |
|---|---|
| CC/N=C/C=C(C)C | 27 |